Calculated reactions (electronic energies, gas phase; closed-shell steps only; from a machine-learned potential)

**CC(=O)C=C=C(C)C(C)CN**
  C/C=C(C)/C=C\C(C)=O.C=N   Ea = 196 ± 3 kJ/mol
  CC(O)=C=C=C(C)C(C)CN   Ea = 276 ± 3 kJ/mol
  C=N.CCC(C)=C=CC(C)=O   Ea = 431 ± 3 kJ/mol

**BBC(COCC)ON**
  B/[BH-]=C(\COCC)O[NH3+]   Ea = 175 ± 3 kJ/mol
  B/[BH-]=C(/COCC)O[NH3+]   Ea = 176 ± 3 kJ/mol

**ON/C=C/F**
  N=CC(O)F   Ea = 179 ± 1 kJ/mol
  O/N=C/CF   Ea = 221 ± 2 kJ/mol
  [O-]/[NH+]=C/CF   Ea = 290 ± 1 kJ/mol
  N=C=CF.O   Ea = 304 ± 2 kJ/mol
  C#CNO.F   Ea = 325 ± 2 kJ/mol